Calculated relative energies of isomers, kJ/mol (electronic energies, gas phase; best shapes found; machine-learned potential, ±3 kJ/mol)

CO[C@]1(C=C=S)S[C@@H]1C  0
COC(=C=C=S)C(C)S  8
CO/C(C#CS)=C(\C)S  55
CO[C@]1(C#CS)S[C@@H]1C  60
C=CC(S)(C#CS)OC  96

CC(Cl)/C(=C\N)C(=O)C=O  0
C/C(Cl)=C1\C(=O)COC1N  12
C=C(Cl)C1=C(O)COC1N  43
C/C(Cl)=C(/C=N)C(=O)CO  50
C/C(Cl)=C1\C(O)=COC1N  58
N[C@H]1OCC2=C1[C@H](Cl)CO2  63
CC(Cl)=C=C(O)COC=N  153

B/C(CC)=C(\C)F  0
B/C(C)=C(/F)CC  2
BCC/C(F)=C/C  33
BC(C)C1(F)CC1  83
CC[C@]1(F)B[C@@H]1C  113

N=C1CC/C1=C\F  0
C#CC(=N)CCF  38
C#C[C@]1(N)C[C@@H]1F  104
C=C1C(=N)C1CF  112